Calculated reactions (electronic energies, gas phase; relative to separate molecules; closed-shell steps only)

**O=C1[C@H](N=S)C[C@H]1F**

| product | barrier (kcal/mol) | kind |
|---|---|---|
| [O+]#CC(F)C/C=N/[S-] | 26.8 ± 2.1 | ring opening |
| [O-]C1=C(F)CC1[NH+]=S | 38.6 ± 2.1 | [1,4] hydrogen shift |
| O=C1/C(=N\S)CC1F | 39.2 ± 2.1 | [1,3] hydrogen shift |
| C=CN=S.O=C=CF | 47.1 ± 2.1 | retro-[2+2] cycloaddition |


**C#CCCC=S.C1OC2(CN2)P1**

| product | barrier (kcal/mol) | kind |
|---|---|---|
| S=CCC/C=C/N1CC12OCP2 | 79.2 ± 1.0 | addition |